C1=C(c2ccccc2)CC1 with 6 partners: lowest calculated barriers found (electronic energies, gas phase; reactants and products apart)

barrier and reaction energy in kcal/mol
performic acid → O=CO.c1ccc([C@@]23CC[C@@H]2O3)cc1   13.6 ± 0.6   -50.0 ± 0.6
ozone → c1ccc([C@@]23CC[C@@H]2OOO3)cc1   -0.5 ± 0.5   -62.0 ± 0.6
hydrogen sulfide → SC1C=CC=CC1=C1CCC1   37.8 ± 2.1   8.9 ± 0.8
furan → C1=C[C@H]2O[C@@H]1[C@@H]1CC[C@]21c1ccccc1   21.5 ± 0.6   -15.8 ± 0.6
silane → [SiH3]C1C=CC=CC1=C1CCC1   40.8 ± 0.8   -1.0 ± 0.8
pyrrole → C1=CC2=C3CC[C@@H]3[C@@H]3NC=C[C@@H]3[C@@H]2C=C1   38.1 ± 1.1   11.6 ± 1.1